[1,5] hydrogen shift, calculated reaction energy and barrier (electronic energies, gas phase; closed-shell steps only; ±2 kJ/mol)

(reaction energy, barrier; kJ/mol)
C=C/N=C(\O)OBC>>CBOC(=O)/N=C\C  -53  97
C=CC(S)=C=C(C)N>>C=CC([S-])=C=C(C)[NH3+]  123  131
CC(=N)C1=C(P)C=CC1F>>CC(=N)C1=C(F)CC=C1P  -13  132
C/C(CNN)=N\C=O>>C=C(CNN)/N=C\O  31  134
CCOC(=O)C(CC)=C(C)C>>C=C(C)/C(CC)=C(\O)OCC  106  165
C=C=NC(=O)OC(=O)OC>>C#C/N=C(\O)OC(=O)OC  74  176
C=CBC(C#CO)=C(C)C>>C=CBC(=C=CO)C(=C)C  -23  190
C=C=C(C)/C(C)=N/CF>>C#C/C(C)=C(/C)NCF  1  196
C/C=C/C(=S)C(O)Cl>>C=C/C=C(\S)C(O)Cl  16  221
N=C(S)C1=C(S)CC1>>N/C(S)=C1\CC=C1S  43  366